Calculated reactions, lowest barriers found (electronic energies, gas phase; products apart; closed-shell steps only; ±0.7 kcal/mol)

Reactions of CC1=N[C@@H](C)[C@H]1ON

| product | barrier (kcal/mol) | reaction energy (kcal/mol) |
|---|---|---|
| C/C=N\C(C)=C\ON | 33.2 | 0.3 |
| CC1=CC(C)N1.N=O | 54.4 | 34.7 |

Reactions of C[C@@H](P)[C@H](N)[C@](C)(S)PF

| product | barrier (kcal/mol) | reaction energy (kcal/mol) |
|---|---|---|
| C=C(S)[C@@H](N)[C@@H](C)P.FP | 56.7 | 28.7 |
| C/C(=P/F)[C@@H](N)[C@@H](C)P.S | 63.7 | 15.6 |
| C/C(PF)=C(/N)C(C)P.S | 65.5 | 12.3 |
| C[C-](PF)[SH+]C(N)C(C)P | 67.1 | 40.9 |
| C[C@@H](P)[C@H](N)[C@H](C)P(F)S | 67.1 | -18.7 |
| CC(=S)PF.CC(P)CN | 73.1 | 20.3 |
| C/C(S)=P\F.CC(P)CN | 96.6 | 17.6 |